Lowest calculated barriers found (gas phase, no zero-point energy; products apart)

Start: O=C1[C@H]2C[C@]1(Br)CC[C@H]2Cl

| product | barrier (kcal/mol) | reaction energy (kcal/mol) | kind |
|---|---|---|---|
| C=CC(Cl)CCC(Br)=C=O | 48.5 ± 0.7 | +23.9 ± 0.7 |  |
| C=C(Br)CCC(Cl)C=C=O | 53.7 ± 0.7 | +17.6 ± 0.7 |  |
| Cl.O=C1[C@@H]2C=CC[C@@]1(Br)C2 | 57.2 ± 0.7 | +16.9 ± 0.7 | loss of hydrogen chloride |
| C[C@@H]1C(=O)C(Br)=CC[C@H]1Cl | 62.4 ± 2.1 | -10.4 ± 0.7 |  |
| O=C1[C@H](Cl)[C@@H]2CC[C@@]1(Br)C2 | 65.4 ± 0.8 | -13.9 ± 0.7 |  |
| OC1=CCC1(Br)C/C=C/Cl | 77.7 ± 0.7 | +28.7 ± 0.7 |  |
| OC1=C2C[C@]1(Br)CC[C@H]2Cl | 88.1 ± 0.7 | +43.8 ± 0.7 | [1,3] hydrogen shift |